Lowest calculated barriers found (gas phase, electronic energies; products apart; closed-shell steps only; machine-learned potential)

reactant: CO[C@H](CCl)[C@@H]1CO1
product: COC(CCl)CC=O
reaction energy: -23.2 ± 0.6 kcal/mol
barrier: 60.4 ± 2.1 kcal/mol

reactant: CO[C@H](CCl)[C@@H]1CO1
product: COC(CCl)C(C)=O
reaction energy: -27.9 ± 0.6 kcal/mol
barrier: 60.6 ± 2.1 kcal/mol

reactant: CO[C@H](CCl)[C@@H]1CO1
product: C=C(OC)C1CO1.Cl
reaction energy: 14.2 ± 0.6 kcal/mol
barrier: 63.4 ± 0.6 kcal/mol

reactant: CO[C@H](CCl)[C@@H]1CO1
product: CO/C(=C\CO)CCl
reaction energy: -12.1 ± 0.6 kcal/mol
barrier: 66.8 ± 0.6 kcal/mol

reactant: CO[C@H](CCl)[C@@H]1CO1
product: C=O.CO/C=C\CCl
reaction energy: 6.8 ± 0.6 kcal/mol
barrier: 81.9 ± 0.6 kcal/mol

reactant: CC[C@](O)(S)[C@@H](C)O
product: CCC(=S)C(C)O.O
reaction energy: 12.0 ± 0.6 kcal/mol
barrier: 40.8 ± 0.6 kcal/mol

reactant: CC[C@](O)(S)[C@@H](C)O
product: CC.CC(O)C(O)=S
reaction energy: 9.6 ± 0.6 kcal/mol
barrier: 77.2 ± 0.6 kcal/mol